Calculated reaction energies (electronic energies, gas phase; products apart; closed-shell steps only; ±0.6 kcal/mol)

reactant: F[CH:4](F)/C=[CH:1]/C[CH:2]=[O:3]
product: F[C:4](F)=C[C@@H:1]1C[C@@H:2]1[OH:3]
bonds: broken C4–H5; formed C1–C2, O3–H5
reaction energy: 21.4 kcal/mol

reactant: O=CC/C=[CH:1]/[CH:2](F)[F:3]
product: O=CCC=[C:1]=[CH:2]F.[FH:3]
bonds: broken C1–H4, C2–F3; formed F3–H4
reaction energy: 35.7 kcal/mol